Calculated reaction path (gas phase, no zero-point energy; ±4 kJ/mol)

C[O-].N#Cc1ccc(C=O)cc1 → CO.N#CC1=C=C/C(=C/[O-])C=C1 (hydrogen transfer between molecules)

Start (Å)
C -0.81 -2.94 0.14
O -1.31 -3.81 0.82
C -0.43 -1.60 0.61
C -0.64 -1.23 1.94
C -0.26 0.04 2.35
C 0.32 0.93 1.43
C 0.69 2.23 1.91
N 0.96 3.26 2.36
C 0.55 0.57 0.10
C 0.16 -0.72 -0.29
H -0.61 -3.13 -0.93
H -1.09 -1.93 2.63
H -0.41 0.35 3.37
H 1.04 1.18 -0.71
H 0.34 -1.00 -1.32
C 0.42 1.62 -2.94
O 1.58 1.38 -2.28
H 0.23 0.93 -3.80
H 0.33 2.64 -3.37
H -0.50 1.52 -2.29

Saddle point (Å), 6 kJ/mol above the start
C -0.80 -3.03 0.12
O -1.30 -3.91 0.80
C -0.42 -1.69 0.59
C -0.62 -1.31 1.92
C -0.25 -0.05 2.32
C 0.32 0.84 1.38
C 0.68 2.15 1.86
N 0.94 3.18 2.32
C 0.54 0.50 0.03
C 0.15 -0.80 -0.31
H -0.60 -3.21 -0.95
H -1.06 -2.02 2.62
H -0.39 0.28 3.34
H 1.09 1.17 -0.96
H 0.30 -1.12 -1.34
C 0.39 1.86 -2.82
O 1.52 1.60 -2.09
H 0.23 1.16 -3.66
H 0.39 2.87 -3.27
H -0.53 1.81 -2.20

Product (Å), -8 kJ/mol from the start
C -0.84 -3.06 0.18
O -1.34 -3.94 0.85
C -0.46 -1.72 0.66
C -0.67 -1.35 2.00
C -0.30 -0.09 2.39
C 0.27 0.80 1.44
C 0.62 2.11 1.94
N 0.88 3.15 2.38
C 0.51 0.50 0.08
C 0.10 -0.82 -0.24
H -0.63 -3.23 -0.89
H -1.11 -2.06 2.69
H -0.44 0.24 3.41
H 1.30 1.31 -1.30
H 0.24 -1.17 -1.26
C 0.45 1.93 -2.94
O 1.61 1.66 -2.20
H 0.32 1.21 -3.76
H 0.50 2.93 -3.38
H -0.44 1.88 -2.30

Bond lengths, start to saddle to product (Å; atoms in order): C9–H14 1.13, 1.32, 1.79; H14–O17 1.67, 1.28, 1.02